Calculated reaction path (electronic energies, gas phase; ±0.6 kcal/mol)

C=CO.C=[N+]([O-])[O-] → O=NCC(O)C[O-]

Reactant (Å):
C -0.75 1.72 0.13
C -1.03 1.23 -1.08
O -1.10 -0.05 -1.45
H -0.54 1.07 0.97
H -0.73 2.79 0.27
H -1.24 1.90 -1.91
H -0.89 -0.65 -0.65
C 1.60 -1.26 0.17
N 0.61 -1.45 1.02
O 0.80 -1.53 2.27
O -0.62 -1.55 0.57
H 2.58 -1.15 0.59
H 1.36 -1.19 -0.87

Transition state (Å), 33.7 kcal/mol above it:
C -0.65 1.42 0.54
C -0.32 0.69 -0.62
O -1.32 -0.14 -1.18
H -1.39 1.04 1.22
H 0.05 2.16 0.91
H 0.16 1.26 -1.41
H -1.28 -0.97 -0.66
C 1.01 -0.49 -0.35
N 0.54 -1.26 0.69
O 0.65 -0.76 1.85
O -0.39 -2.13 0.41
H 1.88 0.09 -0.06
H 1.09 -1.03 -1.28

Product (Å), at 3.8 kcal/mol:
C -0.36 0.92 0.90
C -0.19 0.54 -0.58
O -1.33 -0.10 -1.13
H -1.43 1.00 1.11
H 0.10 1.91 1.08
H 0.03 1.41 -1.20
H -1.30 -0.97 -0.67
C 0.97 -0.44 -0.49
N 0.68 -1.36 0.63
O 0.28 -0.04 1.69
O -0.40 -2.03 0.36
H 1.91 0.08 -0.26
H 1.08 -1.03 -1.40

Changing bonds at start, saddle and product (Å; atoms numbered as listed): N9–O10 1.27, 1.26, 1.74; C1–O10 4.19, 2.86, 1.40; C2–C8 3.84, 1.80, 1.52


C/C(=C\CO)C(C)(C)S → CC1(C)SC1(C)CCO

Reactant (Å):
C 1.83 -0.30 -0.29
C 0.36 0.02 -0.21
C -0.53 -0.41 -1.12
C -0.27 -1.25 -2.33
O -0.94 -2.50 -2.24
C -0.07 0.85 0.98
C 0.52 0.29 2.28
C -1.58 0.97 1.15
S 0.64 2.54 0.83
H 2.42 0.59 -0.09
H 2.11 -1.05 0.46
H 2.12 -0.68 -1.26
H -1.58 -0.16 -0.99
H -0.69 -0.77 -3.21
H 0.80 -1.39 -2.51
H -0.67 -2.91 -1.42
H 1.61 0.29 2.26
H 0.19 0.88 3.13
H 0.18 -0.74 2.42
H -1.80 1.57 2.03
H -2.04 1.46 0.29
H -2.03 -0.02 1.27
H 0.02 2.86 -0.31

Transition state (Å), 51.9 kcal/mol above it:
C 1.57 -0.83 -0.05
C 0.27 -0.10 -0.06
C -0.51 0.08 -1.22
C -0.10 -0.43 -2.57
O -0.46 -1.79 -2.79
C -0.14 0.69 1.13
C 0.62 0.38 2.42
C -1.64 0.73 1.41
S 0.49 2.29 0.41
H 2.36 -0.25 0.40
H 1.44 -1.74 0.55
H 1.88 -1.13 -1.05
H -1.58 0.15 -1.07
H -0.62 0.13 -3.34
H 0.97 -0.29 -2.73
H -0.10 -2.32 -2.08
H 1.69 0.44 2.28
H 0.34 1.12 3.17
H 0.35 -0.61 2.79
H -1.81 1.39 2.26
H -2.21 1.13 0.57
H -2.01 -0.26 1.66
H -0.20 1.36 -0.99

Product (Å), at -4.5 kcal/mol:
C 1.42 -0.95 0.03
C 0.34 0.11 -0.05
C -0.64 -0.09 -1.19
C 0.01 -0.29 -2.56
O 0.36 -1.64 -2.84
C -0.15 0.74 1.21
C 0.41 0.30 2.55
C -1.60 1.16 1.33
S 0.93 1.83 0.20
H 2.07 -0.81 0.89
H 0.98 -1.94 0.09
H 2.06 -0.90 -0.85
H -1.26 -0.97 -0.98
H -0.71 -0.03 -3.33
H 0.87 0.37 -2.67
H 1.10 -1.89 -2.28
H 1.48 0.15 2.53
H 0.20 1.06 3.30
H -0.08 -0.62 2.87
H -1.70 1.90 2.12
H -1.99 1.60 0.42
H -2.22 0.30 1.60
H -1.29 0.77 -1.26

Changing bonds at start, saddle and product (Å; atoms numbered as listed): S9–H23 1.34, 1.82, 2.86; C2–S9 2.75, 2.45, 1.84; C3–H23 3.41, 1.34, 1.09